Isomers, calculated energies in kJ/mol (electronic energies, gas phase; best shapes found; ±3 kJ/mol)

| isomer | energy |
|---|---|
| CC[C@@]12O[C@@H](P)C[C@]1(S)S2 | 0 |
| CC[C@@]1(S)O[C@@H](P)CC1=S | 5 |
| CCC(=S)C(=S)CC(O)P | 51 |
| CCC(O)(S)C(=S)CC=P | 62 |
| C=C(S)C(S)(CC)OC=P | 94 |